CF with 6 partners: lowest computed barriers found (electronic energies, gas phase; reactants and products apart; closed-shell steps only; ±0.3 kcal/mol)

| partner | products | barrier (kcal/mol) | reaction energy (kcal/mol) |
|---|---|---|---|
| formaldehyde oxide | C=O.OCF | 22.8 | -94.5 |
| formonitrile oxide | O/N=C\CF | 51.6 | -33.6 |
| hydrogen bromide | CBr.F | 52.1 | -9.8 |
| hydrogen chloride | CCl.F | 56.8 | -7.3 |
| methyl vinyl ether | COC(C)CF | 65.4 | -23.6 |
| phosphine | CP.F | 75.9 | -15.8 |